Lowest calculated barriers found (electronic energies, gas phase; relative to the pair in contact; products in contact)

C=NCBr.[N-]=[N+]=[N-]
- C=NCN=[N+]=[N-].[Br-]: ΔE -20.3 ± 0.6 kcal/mol   activation energy 4.5 ± 0.5 kcal/mol

C=NCC#N.[OH-]
- C=N[CH-]C#N.O: ΔE -16.1 ± 0.4 kcal/mol   activation energy 3.5 ± 0.4 kcal/mol

C=NC.[N-]=[N+]=[N-]
- CN1C[N-]N=N1: ΔE 16.8 ± 0.4 kcal/mol   activation energy 30.9 ± 0.4 kcal/mol
- CN1CN=N[N-]1: ΔE 16.8 ± 0.4 kcal/mol   activation energy 31.0 ± 0.4 kcal/mol
- C=NC[N-][NH+]=[N-]: ΔE 50.6 ± 0.4 kcal/mol   activation energy 69.1 ± 0.4 kcal/mol
- C=[N-].CN=[N+]=[N-]: ΔE 50.4 ± 0.4 kcal/mol   activation energy 89.1 ± 2.1 kcal/mol

C/N=C/C(F)F.CC(=O)[O-]
- CC(=O)O.[CH2-]/N=C/C(F)F: ΔE 13.6 ± 0.7 kcal/mol   activation energy 14.7 ± 0.7 kcal/mol

C=NCC(C)=O.[F-]
- C=NCC(=C)[O-].F: ΔE 5.0 ± 0.5 kcal/mol   activation energy 6.8 ± 0.5 kcal/mol
- C=NC(C)([O-])CF: ΔE 14.7 ± 0.5 kcal/mol   activation energy 46.1 ± 0.5 kcal/mol

C=NCF.C=[O+]C
- C=O.C=[N+]=C.CF: ΔE -7.0 ± 0.5 kcal/mol   activation energy 53.0 ± 0.5 kcal/mol

C=NCCl.[C-]#N
- C=NCC#N.[Cl-]: ΔE -35.2 ± 0.4 kcal/mol   activation energy 7.1 ± 0.4 kcal/mol
- [C-]#[N+]CN=C.[Cl-]: ΔE -13.7 ± 0.4 kcal/mol   activation energy 17.0 ± 0.4 kcal/mol
- C#N.C=N[CH-]Cl: ΔE 22.0 ± 0.5 kcal/mol   activation energy 22.5 ± 0.5 kcal/mol
- [CH2-]N(C#N)CCl: ΔE 27.3 ± 0.4 kcal/mol   activation energy 47.8 ± 0.4 kcal/mol

C=NCS.C=[NH2+]
- C=N.C=[NH+]CS: ΔE -1.9 ± 0.4 kcal/mol   activation energy 0.8 ± 0.4 kcal/mol

C/N=C/NC(C)=O.[NH4+]
- CN/C=[NH+]\C(C)=O.N: ΔE -1.8 ± 0.6 kcal/mol   activation energy 1.5 ± 0.6 kcal/mol
- C=C(O)/[NH+]=C\NC.N: ΔE 19.1 ± 0.6 kcal/mol   activation energy 73.9 ± 0.6 kcal/mol

C/N=C/OC(F)(F)F.CC#[O+]
- C/N=C/O/C(C)=[O+]\C(F)(F)F: ΔE -7.3 ± 0.8 kcal/mol   activation energy 40.0 ± 0.8 kcal/mol

C/N=C/C(C)(C)C.[OH-]
- C/N=[C-]/C(C)(C)C.O: ΔE 7.7 ± 0.6 kcal/mol   activation energy 9.3 ± 0.6 kcal/mol
- O.[CH2-]/N=C/C(C)(C)C: ΔE 7.5 ± 0.6 kcal/mol   activation energy 14.2 ± 0.6 kcal/mol
- O.[CH2-]C(C)(C)/C=N/C: ΔE 19.8 ± 0.6 kcal/mol   activation energy 20.6 ± 0.6 kcal/mol

C=NCC.[OH-]
- O.[CH-]=NCC: ΔE 6.9 ± 0.3 kcal/mol   activation energy 8.7 ± 0.4 kcal/mol
- C=N.CC[O-]: ΔE -0.5 ± 0.4 kcal/mol   activation energy 75.7 ± 0.5 kcal/mol